Computed reactant, transition state and product (gas phase, no zero-point energy; ±0.7 kcal/mol)

C/N=N/C(Br)[OH+][BH-]1C(=O)OC1O → C/N=N/C(Br)O[BH-](C#[O+])C(O)O

20
reactant, positions in Å
C -1.77 -0.17 -3.24
N -1.00 -0.31 -2.01
N -0.01 -1.04 -2.12
C 0.73 -1.10 -0.86
O -0.05 -0.61 0.20
Br 2.34 -0.06 -1.14
H -1.80 0.88 -3.49
H -2.79 -0.49 -3.02
H -1.34 -0.76 -4.04
H 1.03 -2.11 -0.63
H -0.73 -0.02 -0.21
O -1.73 -0.20 3.06
C -0.67 0.13 2.63
B 0.54 -0.33 1.66
C 1.04 1.18 1.93
O 2.27 1.28 2.56
O -0.08 1.36 2.88
H 1.26 -1.26 1.88
H 0.92 1.96 1.16
H 2.38 2.18 2.88

20
transition state, 16.3 kcal/mol above the reactant
C -2.03 0.25 -2.93
N -1.11 -0.00 -1.83
N -0.23 -0.81 -2.12
C 0.70 -1.04 -1.01
O 0.17 -0.69 0.21
Br 2.33 -0.07 -1.49
H -2.00 1.31 -3.15
H -3.03 0.01 -2.58
H -1.78 -0.34 -3.81
H 0.99 -2.09 -1.00
H -0.26 0.31 0.46
O -1.27 -0.50 3.21
C -0.41 -0.34 2.45
B 0.94 -0.71 1.60
C 1.21 0.88 1.73
O 1.66 1.26 2.98
O -0.25 1.10 1.61
H 1.64 -1.66 1.74
H 1.69 1.44 0.92
H 1.57 2.21 3.07

20
product, -26.9 kcal/mol relative to the reactant
C -2.13 -0.45 -3.17
N -1.24 -0.30 -2.03
N -0.29 -1.10 -2.07
C 0.62 -0.96 -0.94
O 0.12 -0.28 0.11
Br 2.21 -0.05 -1.72
H -2.13 0.50 -3.71
H -3.14 -0.61 -2.79
H -1.82 -1.26 -3.83
H 1.00 -1.95 -0.69
H -0.23 1.81 0.65
O -0.93 -1.08 3.32
C -0.21 -0.75 2.53
B 0.88 -0.26 1.35
C 1.17 1.25 1.85
O 1.26 1.20 3.26
O 0.10 2.11 1.50
H 1.78 -1.05 1.46
H 2.10 1.65 1.43
H 1.39 2.10 3.58

Bond lengths, start to saddle to product (Å; atoms in order): O5–H11 0.99, 1.13, 2.19; C13–O17 1.39, 1.68, 3.05; H11–O17 3.45, 1.39, 0.96


CCSCO/N=C\CO → CCSC=O.N=CCO

20
reactant, positions in Å
C -1.38 -3.15 -1.87
C -0.40 -1.99 -1.86
S -0.87 -0.82 -0.56
C 0.42 0.42 -0.87
O 0.50 1.32 0.21
N 1.32 0.74 1.21
C 1.32 1.48 2.25
C 0.54 2.75 2.43
O -0.85 2.55 2.31
H -1.39 -3.65 -0.90
H -1.10 -3.87 -2.63
H -2.39 -2.80 -2.08
H -0.42 -1.48 -2.83
H 0.61 -2.34 -1.67
H 1.37 -0.07 -1.02
H 0.16 1.03 -1.74
H 1.96 1.09 3.05
H 0.72 3.15 3.43
H 0.90 3.48 1.70
H -1.00 2.18 1.44

20
transition state, 55.1 kcal/mol above the reactant
C -1.50 -3.13 -2.34
C -0.55 -2.07 -1.80
S -1.42 -1.10 -0.54
C -0.40 0.40 -0.52
O -0.83 1.36 0.23
N 1.03 0.56 1.61
C 1.76 1.57 1.78
C 1.23 2.76 2.55
O -0.09 2.61 2.97
H -1.85 -3.78 -1.54
H -1.01 -3.74 -3.09
H -2.38 -2.66 -2.79
H -0.24 -1.39 -2.60
H 0.33 -2.53 -1.36
H 0.59 0.07 0.07
H -0.04 0.67 -1.52
H 2.74 1.66 1.31
H 1.85 2.92 3.44
H 1.36 3.63 1.90
H -0.59 2.22 2.24

20
product, -33.4 kcal/mol relative to the reactant
C -2.32 -3.21 -1.76
C -1.40 -2.09 -1.30
S -2.42 -0.81 -0.51
C -1.15 0.25 0.08
O -1.37 1.29 0.66
N 2.08 0.83 0.40
C 2.58 1.91 0.84
C 1.89 2.80 1.82
O 0.68 2.34 2.33
H -2.82 -3.67 -0.91
H -1.75 -3.98 -2.28
H -3.08 -2.84 -2.44
H -0.88 -1.64 -2.14
H -0.67 -2.45 -0.58
H 2.72 0.39 -0.26
H -0.12 -0.09 -0.09
H 3.57 2.27 0.52
H 2.56 2.93 2.68
H 1.80 3.79 1.35
H 0.11 2.01 1.60

Changing bonds at start, saddle and product (Å; atoms numbered as listed): C4–H15 1.09, 1.20, 3.89; O5–N6 1.41, 2.44, 3.49; N6–H15 2.38, 1.68, 1.02


N=C1CC=C1C(F)=S → C=CC(=C=N)C(F)=S (ring opening)

12
reactant, positions in Å
N -0.54 -0.22 -2.08
C -0.05 0.08 -0.96
C 1.00 1.12 -0.54
C 0.75 0.59 0.86
C -0.17 -0.33 0.47
C -0.97 -1.30 1.17
F -0.74 -1.31 2.48
S -2.03 -2.31 0.50
H -1.22 -0.97 -1.96
H 0.71 2.16 -0.70
H 2.00 0.95 -0.94
H 1.16 0.84 1.83

12
transition state, 35.2 kcal/mol above the reactant
N -0.90 -0.05 -2.03
C -0.33 -0.07 -0.95
C 1.22 1.21 -0.37
C 0.64 0.71 0.80
C -0.15 -0.38 0.41
C -0.67 -1.51 1.11
F -0.38 -1.44 2.42
S -1.55 -2.72 0.50
H -1.86 -0.40 -2.03
H 1.44 2.26 -0.52
H 1.81 0.53 -0.98
H 0.64 1.18 1.78

12
product, 0.8 kcal/mol relative to the reactant
N -0.75 -0.73 -2.20
C -0.57 -0.58 -1.02
C 1.22 1.56 -0.14
C 0.62 0.70 0.68
C -0.20 -0.45 0.25
C -0.67 -1.47 1.17
F -0.17 -1.27 2.40
S -1.65 -2.72 0.87
H -1.59 -0.40 -2.67
H 1.79 2.39 0.26
H 1.16 1.47 -1.21
H 0.72 0.81 1.75

Changing bonds at start, saddle and product (Å; atoms numbered as listed): C2–C3 1.54, 2.09, 2.93